Lowest calculated barriers found (gas phase, no zero-point energy; products apart; from a machine-learned potential, ±0.6 kcal/mol)

reaction, barrier, reaction energy (kcal/mol)
O[C@H]1OC[Si@@H](O)C[Si@H]1F -> O=C[Si@H](F)C[Si@H](O)CO | 46.2 | 8.5
O[C@H]1OC[Si@@H](O)C[Si@H]1F -> CO[C@@H]1O[Si@@H](O)C[Si@H]1F | 53.5 | -29.0
O[C@H]1OC[Si@@H](O)C[Si@H]1F -> C[Si@@H](F)[C@@H]1OC[Si@@H](O)O1 | 54.3 | -21.4
O[C@H]1OC[Si@@H](O)C[Si@H]1F -> C[Si@]1(O)C[Si@@H](F)[C@@H](O)O1 | 63.0 | -51.7
O[C@H]1OC[Si@@H](O)C[Si@H]1F -> C=[Si](F)C(O)OC[SiH2]O | 67.3 | 56.6
OC1=NCCNC1 -> O=C1CNCCN1 | 34.0 | -9.8
OC1=NCCNC1 -> C=N.C=NC(=C)O | 64.4 | 46.3
OC1=NCCNC1 -> C=C/N=C(/O)CN | 73.5 | 13.3
OC1=NCCNC1 -> CNCCN=C=O | 87.4 | 1.6